Calculated reactions, lowest barriers found (gas phase, electronic energies; reactants and products apart; from a machine-learned potential, ±2 kJ/mol)

CN(C)CS.O=CO
  CN(C)CS.O.[C-]#[O+]   barrier 177 kJ/mol   ΔE 38 kJ/mol  (loss of water)
  CN(C)CSC=O.O   barrier 214 kJ/mol   ΔE 18 kJ/mol
  COC(O)N(C)CS   barrier 292 kJ/mol   ΔE 21 kJ/mol
  CN(CS)CC(O)O   barrier 358 kJ/mol   ΔE 0 kJ/mol  (addition)
  C.CN(CS)C(=O)O   barrier 393 kJ/mol   ΔE -97 kJ/mol

* * *

COCCS.O=CO
  COCCSC=O.O   barrier 193 kJ/mol   ΔE 11 kJ/mol
  COC(O)OCCS   barrier 317 kJ/mol   ΔE -2 kJ/mol
  COCC(S)C=O.O   barrier 326 kJ/mol   ΔE 46 kJ/mol
  COCC(S)C(O)O   barrier 329 kJ/mol   ΔE -20 kJ/mol  (addition)
  COC(CS)C(O)O   barrier 347 kJ/mol   ΔE -10 kJ/mol  (addition)
  COC(C=O)CS.O   barrier 350 kJ/mol   ΔE 41 kJ/mol
  OC(O)COCCS   barrier 353 kJ/mol   ΔE -14 kJ/mol  (addition)
  CC(=O)O.OCCS   barrier 396 kJ/mol   ΔE -74 kJ/mol

* * *

NCCS.O=CO
  OC(O)NCCS   barrier 147 kJ/mol   ΔE -4 kJ/mol  (addition)
  O.O=CNCCS   barrier 169 kJ/mol   ΔE -26 kJ/mol
  NCCSC(O)O   barrier 172 kJ/mol   ΔE -5 kJ/mol  (addition)
  NCCSC=O.O   barrier 187 kJ/mol   ΔE 9 kJ/mol
  NCC(S)C=O.O   barrier 342 kJ/mol   ΔE 31 kJ/mol